Computed activation energies (gas phase, no zero-point energy; relative to separate molecules; closed-shell steps only; machine-learned potential)

C=CC(=C)OC.CC(=O)/C=C/S
  COC1=CC[C@H](S)[C@@H](C(C)=O)C1   Ea = 93 ± 4 kJ/mol  ([4+2] cycloaddition)
  C=CC(C)(OC)OC(=C)/C=C/S   Ea = 164 ± 4 kJ/mol  (addition)
  C=C(/C=C/S)OCCC(=C)OC   Ea = 184 ± 4 kJ/mol  (addition)
  CO/C(C)=C/CCC(=O)/C=C/S   Ea = 217 ± 4 kJ/mol  (addition)
  C=C(/C=C\O/C(C)=C\CS)OC   Ea = 241 ± 9 kJ/mol  (addition)

CC(=O)CC(O)(Br)C#N
  Br.CC(=O)CC(=O)C#N   Ea = 179 ± 3 kJ/mol  (loss of hydrogen bromide)
  Br.CC(=O)/C=C(/O)C#N   Ea = 205 ± 3 kJ/mol  (loss of hydrogen bromide)
  C/C(O)=C/C(O)(Br)C#N   Ea = 293 ± 3 kJ/mol  ([1,3] hydrogen shift)
  CC(=O)[C@H](Br)[C@H](O)C#N   Ea = 304 ± 3 kJ/mol
  CC(=O)CC(=O)Br.[C-]#[NH+]   Ea = 306 ± 3 kJ/mol
  N=C1CC(=O)CC1(O)Br   Ea = 400 ± 3 kJ/mol
  CC(C)=O.N#CC(=O)Br   Ea = 408 ± 3 kJ/mol  (loss of acetone)

C=CC(=O)CNC(C)=O
  CC(=O)NCC1=CCO1   Ea = 239 ± 3 kJ/mol  (ring closure (ring of 4))
  CC1=NCC(=O)C(C)O1   Ea = 266 ± 3 kJ/mol
  C=C=C1CNC(C)(O)O1   Ea = 278 ± 3 kJ/mol
  CC1=NCC(=O)CCO1   Ea = 286 ± 3 kJ/mol
  C=CC(=O)CNC(=C)O   Ea = 293 ± 3 kJ/mol  ([1,3] hydrogen shift)
  C=C=C(O)CNC(C)=O   Ea = 312 ± 3 kJ/mol  ([1,3] hydrogen shift)
  C.C=CC(=O)CN=C=O   Ea = 374 ± 3 kJ/mol  (loss of methane)

CC(=O)/C=C/c1ccc(N)cc1.N
  CC(=O)CC(N)c1ccc(N)cc1   Ea = 210 ± 4 kJ/mol  (addition)
  CC(=O)C/C=C1/C=CC(N)=CC1N   Ea = 213 ± 4 kJ/mol  (addition)